Calculated reactions, lowest barriers found (gas phase, no zero-point energy; products apart, ions in contact; machine-learned potential)

CNC(=C=C(NC)SN)[SiH2]C
- CNC(=C=C=[NH+]C)[SiH2]C.N[S-]: ΔE +203 ± 9 kJ/mol, Ea = 212 ± 9 kJ/mol
- C=N.CNC(C#C[SiH2]C)SN: ΔE +83 ± 3 kJ/mol, Ea = 235 ± 3 kJ/mol
- C/N=C(SN)/C(=C/NC)[SiH2]C: ΔE -86 ± 3 kJ/mol, Ea = 271 ± 4 kJ/mol
- CNC1=C(C(NC)[SiH2]C)NS1: ΔE +13 ± 3 kJ/mol, Ea = 325 ± 3 kJ/mol